Computed reactant, transition state and product (electronic energies, gas phase; from a machine-learned potential, ±2 kJ/mol)

CSCN(C=O)CBr → CSCO/C=N/CBr ([1,3] shift of a group)

Reactant (Å):
C 0.64 -0.43 -0.67
N 0.33 -0.62 0.74
C 0.29 0.47 1.56
O 0.57 1.60 1.22
C -0.09 -1.88 1.21
S -0.73 0.07 -1.75
C -0.51 1.86 -1.77
Br -1.99 -2.31 0.84
H 1.42 0.32 -0.75
H 1.01 -1.38 -1.05
H 0.01 0.21 2.59
H 0.00 -1.93 2.29
H 0.47 -2.68 0.73
H -0.67 2.29 -0.79
H -1.26 2.24 -2.46
H 0.48 2.12 -2.14

Transition state (Å), 249 kJ/mol above it:
C 0.87 0.00 -1.23
N 0.31 -1.17 0.87
C 0.22 0.02 1.42
O 0.53 1.08 0.83
C -0.19 -2.26 1.59
S -0.53 0.49 -1.97
C -0.46 2.27 -1.76
Br -2.06 -2.74 1.02
H 1.66 0.70 -1.02
H 1.09 -1.05 -1.28
H -0.15 0.09 2.45
H -0.29 -2.10 2.66
H 0.35 -3.18 1.38
H -0.40 2.46 -0.69
H -1.38 2.67 -2.18
H 0.39 2.68 -2.28

Product (Å), at 71 kJ/mol:
C 1.07 0.45 -0.84
N 0.13 -1.56 0.65
C 0.34 -0.44 1.20
O 0.87 0.61 0.57
C -0.43 -2.56 1.50
S -0.41 0.70 -1.80
C -0.54 2.49 -1.62
Br -2.28 -2.94 0.97
H 1.81 1.20 -1.10
H 1.44 -0.55 -1.06
H 0.14 -0.21 2.25
H -0.49 -2.29 2.55
H 0.08 -3.51 1.37
H -0.67 2.77 -0.58
H -1.43 2.80 -2.18
H 0.33 2.99 -2.05

Changing bonds at start, saddle and product (Å; atoms numbered as listed): C1–N2 1.45, 2.47, 2.68; C1–O4 2.77, 2.35, 1.43